Calculated relative energies of isomers, kcal/mol (electronic energies, gas phase; best shapes found; ±0.5 kcal/mol)

isomer,energy
CC1=NCC1(C)O,0.0
C=C1CNC1(C)O,4.5
C=C1NCC1(C)O,4.7
CC1=CNC1(C)O,5.3
C[C@@]12CN[C@]1(C)O2,15.0
CC1=[O+][C-](C)NC1,34.5
C[C-]1[NH+]=CC1(C)O,45.6

isomer,energy
CSC(=S)CP,0.0
CC1(P)CSS1,7.2
CSC(=P)CS,9.4
CSCC(P)=S,10.1
CSC1(P)CS1,11.1

isomer,energy
CC1=C[C@@H]2[C@@H]3C[C@H](O1)[C@H]23,0.0
CC(=O)/C=C/C1C=CC1,0.1
CC(=O)C/C=C1/C=CC1,0.4
CC(=O)C[C@@H]1[C@@H]2C=C[C@@H]21,20.3

isomer,energy
C[C@@H]1C[C@](C)(Cl)C[C@@H]1C=O,0.0
C/C=C/C(C)(Cl)CCC=O,14.2
C/C=C/C(C)(Cl)C/C=C\O,21.4
C=C[C@@H](O)[C@@H](C)/C=C(\C)Cl,27.6